Computed barriers and reaction energies (gas phase, no zero-point energy; products apart; closed-shell steps only; from a machine-learned potential)

CCC(C[OH:1])C[C:2]#[C:3]Br → CCC1C[O:1]/[C:2](=[CH:3]/Br)C1 (rearrangement): broken O1–H4; formed O1–C2, C3–H4; barrier 203 ± 3 kJ/mol; ΔE = -139 ± 3 kJ/mol

CC[CH:1](CC#CBr)[CH2:2][OH:3] → CC[C:1](CC#CBr)=[CH2:2].[OH2:3] (loss of water): broken C1–H4, C2–O3; formed O3–H4; barrier 302 ± 3 kJ/mol; ΔE = 44 ± 3 kJ/mol

CCC(C[OH:1])C[C:2]#[C:3][Br:4] → CCC1C[O:1][CH:3]=[C:2]([Br:4])C1 (rearrangement): broken O1–H5, C3–Br4; formed O1–C3, C2–Br4, C3–H5; barrier 328 ± 9 kJ/mol; ΔE = -147 ± 3 kJ/mol

CC[CH:1](CC#CBr)[CH2:2][OH:3] → CC[CH2:1]CC#CBr.[CH2:2]=[O:3] (loss of formaldehyde): broken C1–C2, O3–H4; formed C1–H4; barrier 394 ± 3 kJ/mol; ΔE = 81 ± 3 kJ/mol

C[C@H](CN)N(O)[C@@H:1]([NH2:2])[F:3] → CC(CN)N(O)[CH:1]=[NH:2].[FH:3] (loss of hydrogen fluoride): broken C1–F3, N2–H4; formed F3–H4; barrier 118 ± 3 kJ/mol; ΔE = 30 ± 3 kJ/mol

C[C@H:1](CN)[N:2]([C@@H](N)F)[OH:3] → C/[C:1](CN)=[N:2]\C(N)F.[OH2:3] (loss of water): broken C1–H4, N2–O3; formed O3–H4; barrier 273 ± 3 kJ/mol; ΔE = -101 ± 3 kJ/mol

NC[C@@H:2]([CH3:1])[N:3](O)[C@@H](N)F → NC(F)[NH:3]O.NC[CH:2]=[CH2:1] (fragmentation): broken C1–H4, C2–N3; formed N3–H4; barrier 333 ± 3 kJ/mol; ΔE = 92 ± 3 kJ/mol

N=[C:2]=CC(N)=[CH2:1] → N=[C:2]1C=C(N)[CH2:1]1 (ring closure (ring of 4)): formed C1–C2; barrier 111 ± 2 kJ/mol; ΔE = -21 ± 2 kJ/mol

NC(C=C=[NH:2])=[CH2:1] → N/C(=C/C#[N:2])[CH3:1] ([1,5] hydrogen shift): broken N2–H3; formed C1–H3; barrier 154 ± 2 kJ/mol; ΔE = -127 ± 2 kJ/mol

NC(C=C=[NH:2])=[CH2:1] → NC1=C[C][NH:2][CH2:1]1 (ring closure (ring of 5)): formed C1–N2; barrier 174 ± 2 kJ/mol; ΔE = 49 ± 2 kJ/mol

N=C=CC(=[CH2:1])[NH2:2] → N=C=CC([CH3:1])=[NH:2] ([1,3] hydrogen shift): broken N2–H3; formed C1–H3; barrier 256 ± 2 kJ/mol; ΔE = -20 ± 2 kJ/mol

C=C(N)[CH:1]=[C:2]=[NH:3] → C=C(N)[CH:1]1[CH:2]=[N:3]1 (rearrangement): broken N3–H4; formed C1–N3, C2–H4; barrier 262 ± 2 kJ/mol; ΔE = 75 ± 2 kJ/mol

C=[C:1]([NH2:2])[CH:3]=C=[NH:4] → C(#[CH:3])[NH2:4].C=[C:1]=[NH:2] (fragmentation): broken C1–C3, N2–H5; formed N4–H5; barrier 291 ± 2 kJ/mol; ΔE = 193 ± 2 kJ/mol

CC[S:1][CH2:2][CH2:3]C(C)C → CC(C)[CH:3]=[CH2:2].CC[SH:1] (fragmentation): broken S1–C2, C3–H4; formed S1–H4; barrier 291 ± 3 kJ/mol; ΔE = 94 ± 2 kJ/mol

CC(C)CC[S:3][CH2:2][CH3:1] → CC(C)CC[SH:3].[CH2:1]=[CH2:2] (loss of ethylene): broken C1–H4, C2–S3; formed S3–H4; barrier 320 ± 2 kJ/mol; ΔE = 106 ± 2 kJ/mol

NC=C=C=C[CH:1]([SH:2])[Cl:3] → NC=C=C=C[CH:1]=[S:2].[ClH:3] (loss of hydrogen chloride): broken C1–Cl3, S2–H4; formed Cl3–H4; barrier 105 ± 3 kJ/mol; ΔE = 26 ± 3 kJ/mol

SC(Cl)[CH:2]=C=C=C[NH2:1] → SC(Cl)[CH2:2]C#CC=[NH:1] ([1,5] hydrogen shift): broken N1–H3; formed C2–H3; barrier 216 ± 2 kJ/mol; ΔE = -32 ± 2 kJ/mol

CON(/C(C)=N\[OH:3])[C:1](OC)=[O:2] → CON1C(C)=N[O:3][C:1]1(OC)[OH:2] (rearrangement): broken O3–H4; formed C1–O3, O2–H4; barrier 150 ± 3 kJ/mol; ΔE = 10 ± 3 kJ/mol

COC(=O)[N:1](/C(C)=N\[OH:3])[O:2]C → COC(=O)/[N:1]=C(/C)N=[O:3].C[OH:2] (loss of methanol): broken N1–O2, O3–H4; formed O2–H4; barrier 192 ± 3 kJ/mol; ΔE = -7 ± 9 kJ/mol

COC(=O)N(OC)/C([CH3:1])=[N:2]\O → COC(=O)N(OC)C(=[CH2:1])[NH:2]O ([1,3] hydrogen shift): broken C1–H3; formed N2–H3; barrier 270 ± 3 kJ/mol; ΔE = 57 ± 3 kJ/mol